Addition, calculated reaction energy (gas phase, no zero-point energy; relative to separate molecules; ±0.8 kcal/mol)

reaction energy in kcal/mol
- CC(=N)CPS.NCC(S)CCl → C[C@@](N)(CPS)S[C@@H](CN)CCl: -12.0
- NC1=CCC=C1.S=C1CC=NP1 → NC1=CCC(n2ccc(=S)[pH]2)C1: -28.1
- NC1=CCC=C1.S=C1CC=NP1 → NC1(N2CCC(=S)P2)C=CC=C1: -7.1
- CNS[SiH2]O.FC1=NOCN1 → CNS[Si@@H](O)N1OCN[C@@H]1F: -37.6
- C=[N+]=C=C(C)[O-].CPCCCS → C=N/C(CPCCCS)=C(\C)O: -39.3
- CC(C)=NC=O.COCC(C)=S → CO/C=C(\C)SN(C=O)C(C)C: -16.5